Calculated reactions and barriers (gas phase, no zero-point energy; products apart; machine-learned potential)

O/C=[CH:1]\C=[O+]/c1cccc[cH:2]1 → OC=[C:1]=COC1=C[CH+]C=C[CH2:2]1 ([1,5] hydrogen shift): broken C1-H3; formed C2-H3; energy change 43 ± 1 kcal/mol, barrier 54 ± 1 kcal/mol

CO[C@@H:1]1[N:2]=C=C([NH2:3])[C@@H:4]1[Cl:5] → CO/[CH:1]=[CH:4]/C(C#[N:2])=[NH:3].[ClH:5] (loss of hydrogen chloride): broken C1-N2, N3-H6, C4-Cl5; formed Cl5-H6; energy change -49 ± 2 kcal/mol, barrier 18 ± 2 kcal/mol

CO[C@@H]1N=[C:1]=C([NH2:2])[C@@H]1Cl → CO[C@@H]1N=[CH:1]C(=[NH:2])[C@@H]1Cl ([1,3] hydrogen shift): broken N2-H3; formed C1-H3; energy change -57 ± 2 kcal/mol, barrier 21 ± 2 kcal/mol

NC1=C=[N:4][C@@H:3]([O:2][CH3:1])[C@H]1Cl → NC(=C=[N:4][CH3:1])C(Cl)[CH:3]=[O:2] (rearrangement): broken C1-O2, C3-N4; formed C1-N4; energy change -42 ± 2 kcal/mol, barrier 57 ± 2 kcal/mol

C[N:1]1[O:2][C:3]1(S)[CH:4]=O → C[N:1]([C:3](S)=[O:2])[CH:4]=O (rearrangement): broken N1-O2, C3-C4; formed N1-C4; energy change -78 ± 1 kcal/mol, barrier 37 ± 2 kcal/mol

C[N:1]1O[C:2]1(C=O)[SH:3] → C[NH:1]O[C:2](C=O)=[S:3] (rearrangement): broken N1-C2, S3-H4; formed N1-H4; energy change -12 ± 1 kcal/mol, barrier 39 ± 1 kcal/mol

CN1[O:1][C:2]1(C=O)[SH:3] → CN([OH:1])[C:2](C=O)=[S:3] (rearrangement): broken O1-C2, S3-H4; formed O1-H4; energy change -24 ± 1 kcal/mol, barrier 42 ± 1 kcal/mol

O=CC1(S)[N:2]([CH3:1])[O:3]1 → O=CC(S)([N:2]=[CH2:1])[OH:3] (rearrangement): broken C1-H4, N2-O3; formed O3-H4; energy change -44 ± 1 kcal/mol, barrier 53 ± 1 kcal/mol